Calculated barriers (gas phase, electronic energies; from a machine-learned potential)

Start: BrC12CCC=C1CO2

| product | barrier (kcal/mol) |
|---|---|
| BrC1CCC2=C1CO2 | 30.7 ± 0.6 |
| C=C1C(=O)CCC1Br | 34.4 ± 2.1 |
| O=C1CCC=C1CBr | 34.7 ± 2.1 |
| Br.C1=CC2=C(C1)OC2 | 35.9 ± 0.6 |
| BrC1=C=CCC1.C=O | 60.6 ± 0.7 |